Loss of hydrogen, calculated barrier and reaction energy (gas phase, no zero-point energy; products apart; closed-shell steps only; from a machine-learned potential, ±0.5 kcal/mol)

(barrier, reaction energy; kcal/mol)
- C/C(O)=[N+](/O)[SiH2-] → C[C-](O)[N+]1=[SiH]O1.[H][H]: 42, 11
- CC/C=C(\N)SN → C/C=C\C(=N)SN.[H][H]: 65, 27
- [BH3-][NH+]1CC1N(C)C → CN(C)C1C2[BH2-][NH+]21.[H][H]: 71, 29
- NCCON[SiH3] → NC1CON[SiH2]1.[H][H]: 74, 16
- CN(C)/C=N/CS → CN(C)/C=N/C=S.[H][H]: 83, 24
- COCCNS → CO/C=C\NS.[H][H]: 100, 30